Calculated reactions, lowest barriers found (gas phase, electronic energies; products apart; closed-shell steps only; ±2 kJ/mol)

reactant: CC(=O)NBCc1ccco1
product: C/C(O)=N\BCc1ccco1
barrier: 208 kJ/mol
reaction energy: 67 kJ/mol

reactant: CC(=O)NBCc1ccco1
product: CC(=O)N1BCC12CC=CO2
barrier: 257 kJ/mol
reaction energy: 104 kJ/mol

reactant: CC(=O)NBCc1ccco1
product: CC(=O)NB1CC12C=CCO2
barrier: 352 kJ/mol
reaction energy: 189 kJ/mol

reactant: CC(=O)NBCc1ccco1
product: C.O=C=NBCc1ccco1
barrier: 390 kJ/mol
reaction energy: 76 kJ/mol

reactant: BCCC(=O)O
product: BC1CC1=O.O
barrier: 270 kJ/mol
reaction energy: 205 kJ/mol

reactant: BCCC(=O)O
product: BCC=C(O)O
barrier: 309 kJ/mol
reaction energy: 107 kJ/mol

reactant: BCCC(=O)O
product: BCC.O=C=O
barrier: 325 kJ/mol
reaction energy: -21 kJ/mol

reactant: BCCC(=O)O
product: B=C.C=C(O)O
barrier: 354 kJ/mol
reaction energy: 256 kJ/mol

reactant: ClCBCC1CC1
product: C=CCCBCCl
barrier: 58 kJ/mol
reaction energy: -22 kJ/mol

reactant: ClCBCC1CC1
product: ClBCCC1CC1
barrier: 150 kJ/mol
reaction energy: -120 kJ/mol

reactant: ClCBCC1CC1
product: CB(Cl)CC1CC1
barrier: 155 kJ/mol
reaction energy: -170 kJ/mol

reactant: CSBCS(C)=O
product: CS/[BH-]=C/[S+](C)O
barrier: 163 kJ/mol
reaction energy: 47 kJ/mol

reactant: CSBCS(C)=O
product: CS/[BH-]=C\[S+](C)O
barrier: 172 kJ/mol
reaction energy: 58 kJ/mol

reactant: CSBCS(C)=O
product: [CH2-][S+](O)CBSC
barrier: 205 kJ/mol
reaction energy: 115 kJ/mol

reactant: CSBCS(C)=O
product: C=[B-](SC)[S+](C)O
barrier: 365 kJ/mol
reaction energy: 52 kJ/mol

reactant: C=C(C)BCC(C)=O
product: C=C(C)B1CC(C)O1
barrier: 154 kJ/mol
reaction energy: -111 kJ/mol

reactant: C=C(C)BCC(C)=O
product: C=C1CBC(C)(C)O1
barrier: 184 kJ/mol
reaction energy: 28 kJ/mol

reactant: C=C(C)BCC(C)=O
product: C=C(C)B/C=C(/C)O
barrier: 205 kJ/mol
reaction energy: 5 kJ/mol

reactant: C=C(C)BCC(C)=O
product: C=C1C[BH-]1CC(C)=[OH+]
barrier: 219 kJ/mol
reaction energy: 191 kJ/mol

reactant: C=C(C)BCC(C)=O
product: C=C1BCC(C)(O)C1
barrier: 226 kJ/mol
reaction energy: -1 kJ/mol

reactant: C=C(C)BCC(C)=O
product: C=C(C)BCC(=C)O
barrier: 291 kJ/mol
reaction energy: 52 kJ/mol

reactant: COCBC[N+](=O)[O-]
product: COCB/C=[N+](/[O-])O
barrier: 221 kJ/mol
reaction energy: 34 kJ/mol

reactant: COCBC[N+](=O)[O-]
product: COCBCON=O
barrier: 283 kJ/mol
reaction energy: 20 kJ/mol